Easiest reactions found, calculated (gas phase, no zero-point energy; products apart; machine-learned potential)

reaction, barrier, reaction energy (kJ/mol)
C#CN1CC=CC1CC>>C=C=NC/C=C\C=C\C,187 ± 3,-16 ± 3
C#CN1CC=CC1CC>>[C]1CCCC2C=CCN12,236 ± 3,-26 ± 3
C#C[C@H](C)[C@H]1CO1>>CC=C=CCC=O,229 ± 1,-98 ± 1
C#C[C@H](C)[C@H]1CO1>>C#C/C(C)=C/CO,255 ± 1,-54 ± 1
[BH3-]/[O+]=C(\CCCl)OO>>BO/C(=C\C)OO.Cl,166 ± 2,-16 ± 2
[BH3-]/[O+]=C(\CCCl)OO>>C=C.[BH3-]/[O+]=C(\Cl)OO,313 ± 2,160 ± 2